Calculated reactions, lowest barriers found (electronic energies, gas phase; products apart; machine-learned potential)

C=C(C#CC)CCCS

| product | barrier (kcal/mol) | reaction energy (kcal/mol) |
|---|---|---|
| CC#CC1(C)CCCS1 | 47.2 ± 2.1 | -15.8 ± 0.6 |
| CC1=C=C(C)SCCC1 | 47.7 ± 0.6 | -8.4 ± 0.6 |
| CC#CC1CCCSC1 | 64.1 ± 0.6 | -17.4 ± 0.6 |
| C=C1CCC(S)/C1=C/C | 65.5 ± 2.1 | -26.0 ± 0.6 |

O=C1CON2C=C12

| product | barrier (kcal/mol) | reaction energy (kcal/mol) |
|---|---|---|
| C=O.O=C=C1C=N1 | 6.0 ± 0.6 | -10.9 ± 0.5 |
| O=C1COC12C=N2 | 19.1 ± 0.6 | -49.4 ± 0.5 |